Computed reactions, easiest found (gas phase, no zero-point energy; from a machine-learned potential, ±0.5 kcal/mol)

{"reactant": "O=C1C=CCCN1", "reactions_kcal_mol": [{"product": "OC1=NCCC=C1", "barrier": 45.5, "reaction_energy": 10.8, "type": "[1,3] hydrogen shift"}, {"product": "[O-]C1=CC=CC[NH2+]1", "barrier": 61.4, "reaction_energy": 34.9, "type": "hydrogen shift"}, {"product": "[O-]C1=CCCC=[NH+]1", "barrier": 67.3, "reaction_energy": 40.0, "type": "hydrogen shift"}, {"product": "OC1=C=CCCN1", "barrier": 69.4, "reaction_energy": 55.9, "type": "[1,3] hydrogen shift"}, {"product": "C=C/C=C(/[O-])[NH+]=C", "barrier": 71.2, "reaction_energy": 55.4, "type": "ring opening"}, {"product": "N=CC/C=C\\C=O", "barrier": 91.6, "reaction_energy": 33.2}, {"product": "C=CCC(=O)N=C", "barrier": 92.2, "reaction_energy": 31.2}, {"product": "OC1=CC=CCN1", "barrier": 100.4, "reaction_energy": 20.9, "type": "[1,5] hydrogen shift"}]}